Calculated relative energies of isomers, kcal/mol (gas phase, electronic energies; best shapes found)

| isomer | energy |
|---|---|
| C[C@@]1(F)C[C@@H](CCl)S1 | 0.0 |
| CC(C)(F)C(Cl)C=S | 4.5 ± 0.6 |
| CC(C)(F)S/C=C/Cl | 6.6 ± 0.6 |

---

| isomer | energy |
|---|---|
| O=C1SC[C@@H]2C1=C(Br)[C@@]2(Cl)Br | 0.0 |
| O=C=C1C[C@@H]2S[C@@]1(Br)[C@@]2(Cl)Br | 8.9 ± 0.8 |
| O=C=C=C(Br)[C@@](Cl)(Br)[C@@H]1CS1 | 27.0 ± 0.8 |
| C=C(S)C(Cl)(Br)C(Br)=C=C=O | 31.3 ± 0.8 |

---

| isomer | energy |
|---|---|
| CC1=C(C)SCCN1 | 0.0 |
| C=CS/C(C)=C(/C)N | 12.0 ± 0.6 |
| C=CNC(C)C(C)=S | 16.5 ± 0.6 |
| C=N/C(C)=C(/C)SC | 21.5 ± 0.6 |

---

| isomer | energy |
|---|---|
| C=CC1=[O+][BH2-]1 | 0.0 |
| BC1=CCO1 | 19.7 ± 0.3 |
| [BH2-]=C1CC=[O+]1 | 46.6 ± 0.4 |

---

| isomer | energy |
|---|---|
| S=C=C=CCc1ccco1 | 0.0 |
| C=C=C1SC=C2OC=CC12 | 9.1 ± 0.7 |
| C=C1C=CC(C=C=C=S)O1 | 13.1 ± 0.7 |
| C#CC(=S)C1C=COC1=C | 17.9 ± 0.7 |
| C#CC(=S)/C(C=C)=C/C=O | 18.8 ± 0.7 |
| C=C=C([S-])C1=CC=[O+]C1=C | 27.7 ± 2.1 |
| C#C[C@@]12SC[C@@]13OC=C[C@H]32 | 28.9 ± 0.7 |
| C#C/C([S-])=C1/CC=[O+]C1=C | 51.6 ± 2.1 |

---

| isomer | energy |
|---|---|
| C#C/C(=C\C)C(C)=O | 0.0 |
| C#C/C(C=C)=C(/C)O | 7.1 ± 0.3 |
| C#C/C(=C\C)C(=C)O | 11.0 ± 0.3 |

---

| isomer | energy |
|---|---|
| O/N=C1\C=C(S)OC1 | 0.0 |
| C/C(=C\C(=O)S)N=O | 8.6 ± 0.6 |
| O=NC1COC(=S)C1 | 10.4 ± 0.6 |
| O=NC1C=C(S)OC1 | 21.7 ± 0.6 |
| [O-]/N=C1/COC(=[SH+])C1 | 55.1 ± 2.1 |

---

| isomer | energy |
|---|---|
| O=CCOC1(F)NOCPO1 | 0.0 |
| F[C@@]1(O[C@H]2CO2)NOCPO1 | 18.1 ± 0.8 |
| C=PO[C@@](F)(NO)O[C@H]1CO1 | 22.0 ± 0.8 |
| OPCO/N=C(/F)OC1CO1 | 27.7 ± 0.8 |
| [O-][NH+]1CPOC1(F)OC1CO1 | 32.7 ± 0.8 |

---

| isomer | energy |
|---|---|
| C=C(C)C(Br)C(=O)F | 0.0 |
| CC1=C(Br)C(F)OC1 | 7.5 ± 0.6 |
| CC1(F)COC=C1Br | 12.8 ± 0.6 |
| CC1=C(F)C(Br)OC1 | 13.8 ± 0.6 |
| C=C(CO)/C(Br)=C/F | 28.6 ± 0.6 |
| C=C(C)[C@@]1(Br)O[C@H]1F | 32.2 ± 0.6 |

---

| isomer | energy |
|---|---|
| O=CC(=O)/C=C/F | 0.0 |
| O=C=C/C(F)=C/O | 7.5 ± 0.5 |
| O=C1C=C(F)C1O | 10.9 ± 0.5 |
| OC1=CC(F)=C1O | 61.7 ± 0.5 |